Calculated relative energies of isomers, kcal/mol (electronic energies, gas phase; best shapes found)

CCC(=O)C=C=O  0
CC(=O)/C=C\C=O  8 ± 1
C[C@H]1O[C@@H]1C=C=O  31 ± 1

NC(=O)CCC(=O)[SiH3]  0
NC(=O)[C@H]1C[C@@]1(O)[SiH3]  14 ± 1
OC1=CCC(O)([SiH3])N1  22 ± 1
N/C(O)=C\CC(=O)[SiH3]  23 ± 1
N=C(O)/C=C\C(O)[SiH3]  25 ± 1
N=C(O)[C@H]1C[C@]1(O)[SiH3]  27 ± 1
[NH3+]/C([O-])=C\CC(=O)[SiH3]  40 ± 1

[O-]/C=C(\Cl)CCO  0
[O-][C@H]1OCC[C@H]1Cl  2 ± 1
O=CC(Cl)CC[O-]  13 ± 1

CCP1[C@H](N)CS[C@H]1N  0
CCP1(N)=CCSC1N  10 ± 1
CCP(C=N)C(N)SC  16 ± 1
CCP(C=N)C(N)CS  16 ± 1

C1=NSCNC1  0
C=NC/C=N\S  17 ± 2
SN=C1CNC1  22 ± 2
S=NC1CNC1  40 ± 2
C=[NH+]C/C=N/[S-]  58 ± 2
[S-]NC1C=[NH+]C1  60 ± 2

N[C@H]1PC=C2OCC[C@@H]21  0
N[C@H]1PC=C2OCC[C@H]21  0
N=CC1CCO/C1=C/P  12 ± 1
N/C=C1\CCO\C1=C\P  12 ± 1
N[C@H]1[C@@H]2CCO[C@]12C=P  29 ± 1

CCSC=C=C(C)SC  0
CCSC(C)=C=CSC  0
CC#CC(SC)SCC  6 ± 1

CC#CC/C=C/OC  0
C=CC(C#CC)OC  6 ± 1
CC#C[C@H]1C[C@@H]1OC  9 ± 1
C=C=C=CC(C)OC  10 ± 1
C=C=C=CCCOC  13 ± 1
COC1CC=C=C1C  32 ± 1
CC=C=CC[C]OC  45 ± 1

CCC(C)N(N)C=O  0
CCC(C)O/C=N/N  17 ± 1
CCC(C)O/[C-]=N/[NH3+]  67 ± 1

C[N+](C)(C)P(=O)([O-])O  0
CN(C)CP(=O)(O)O  9 ± 1
CN(C)CP(=O)([O-])[OH2+]  44 ± 1
CN1CP(O)(O)(O)C1  50 ± 1
CN(C)C=P(O)(O)O  51 ± 1